Loss of methylamine, calculated reaction energy and barrier (gas phase, no zero-point energy; products apart; closed-shell steps only; machine-learned potential)

(reaction energy, barrier; eV)
- CCN(NC)C(C)(C)C → C/C=N/C(C)(C)C.CN: -0.46 ± 0.03, 3.03 ± 0.03
- NCOCCC[SiH3] → C1CO[SiH2]C1.CN: -1.06 ± 0.02, 2.41 ± 0.02
- CNOC(C)N(C)NC → C=NC(C)ONC.CN: -0.15 ± 0.03, 3.18 ± 0.03
- C=C(O)OC#CC(O)NC → C=C(O)OC#CC=O.CN: 0.56 ± 0.03, 1.66 ± 0.03
- C=C=CCC(S)CN → C=C=CCC=S.CN: 1.10 ± 0.02, 3.24 ± 0.03
- CNP(N)CBr → CN.N/P=C\Br: 1.47 ± 0.02, 2.43 ± 0.02
- CN[C@@H](O)[C@@](C)(Cl)NC → CN.CNC(C)(Cl)C=O: 0.60 ± 0.03, 1.89 ± 0.03
- NCOCCC[SiH3] → CN.O=CCC[SiH3]: 0.43 ± 0.02, 2.99 ± 0.02
- CPC(C)(CN)NN → C/P=C(/C)NN.CN: 0.85 ± 0.02, 3.40 ± 0.09